Easiest reactions found, calculated (gas phase, no zero-point energy; reactants and products apart; machine-learned potential, ±0.6 kcal/mol)

From CN=C=O.c1cc[nH]c1
- CNC(=O)n1cccc1: ΔE -19.8 kcal/mol; barrier 41.2 kcal/mol
- C[C@H]1C=C[C@@H](N=C=O)N1: ΔE -0.5 kcal/mol; barrier 79.2 kcal/mol

From CSCN=C=O.c1cc[nH]c1
- CS/C=N\C(=O)C1CC=CN1: ΔE 6.8 kcal/mol; barrier 40.5 kcal/mol
- CSC/N=C(/O)n1cccc1: ΔE -2.8 kcal/mol; barrier 54.9 kcal/mol
- CSC/N=C(/O)c1cc[nH]c1: ΔE -9.1 kcal/mol; barrier 60.2 kcal/mol
- CS[C@H](N=C=O)[C@H]1C=CCN1: ΔE 0.4 kcal/mol; barrier 64.5 kcal/mol

From NCCN=C=O.[SiH4]
- NCCN([SiH3])C=O: ΔE -31.9 kcal/mol; barrier 31.5 kcal/mol
- NCC/N=C/O[SiH3]: ΔE -29.6 kcal/mol; barrier 37.7 kcal/mol

From C=C(C)CN=C=O.[SiH4]
- C=C(C)C/N=C/O[SiH3]: ΔE -30.4 kcal/mol; barrier 37.8 kcal/mol
- CC1(C)CN([SiH3])C1=O: ΔE -39.1 kcal/mol; barrier 70.8 kcal/mol

From O=C=NCC1CCC1.[SiH4]
- [SiH3]O/C=N\CC1CCC1: ΔE -25.1 kcal/mol; barrier 41.6 kcal/mol
- O=C=NC[C@H]1CC[C@H]1[SiH3].[H][H]: ΔE 6.4 kcal/mol; barrier 76.1 kcal/mol
- O=C=NC[C@@H]1C[C@H]([SiH3])C1.[H][H]: ΔE 5.8 kcal/mol; barrier 80.0 kcal/mol
- CC1CCC1.O=C=N[SiH3]: ΔE -35.5 kcal/mol; barrier 80.4 kcal/mol

From O=C=NCC1CO1.[SiH4]
- [SiH3]O/C=N/CC1CO1: ΔE -30.1 kcal/mol; barrier 38.4 kcal/mol
- O=C=NCCCO[SiH3]: ΔE -63.9 kcal/mol; barrier 56.0 kcal/mol

From C=CCN=C=O.[SiH4]
- C=CCN([SiH3])C=O: ΔE -32.5 kcal/mol; barrier 31.8 kcal/mol
- O=CN1CC1C[SiH3]: ΔE -4.0 kcal/mol; barrier 57.6 kcal/mol

From O=C=NCF.[SiH4]
- O=CN([SiH3])CF: ΔE -35.0 kcal/mol; barrier 32.1 kcal/mol
- FC/N=C/O[SiH3]: ΔE -32.7 kcal/mol; barrier 38.1 kcal/mol
- O/C([SiH3])=N/CF: ΔE -9.2 kcal/mol; barrier 73.2 kcal/mol